[1,4] shift of a group: 4 computed examples (gas phase, electronic energies; closed-shell steps only; from a machine-learned potential)

reaction energy, barrier in kcal/mol
CCCC1=C=C([O-])N[N+]#C1 | CCC/C(C#N)=C1/NC1=O | -41.0 ± 0.7 | 32.6 ± 2.2
C/C(P)=C(\CN)NC=O | C/C(P)=[C-]/[NH+]=C\OCN | 64.2 ± 0.7 | 80.0 ± 0.7
CN=C=C(C)SNN | C/N=C(\N)[C-](C)[S+]=N | -23.9 ± 0.6 | 52.2 ± 2.1
CC(C)OC=C=N | C/C=[O+]/[CH-]C(C)=N | 20.2 ± 0.5 | 68.1 ± 0.5